Calculated reaction energies (gas phase, electronic energies; products apart, ions in contact; closed-shell steps only; ±0.6 kcal/mol)

COC(=O)C(C)(C)[CH:1]([CH3:2])[NH2:3] → COC(=O)C(C)(C)[CH:1]=[CH2:2].[NH3:3] (loss of ammonia): broken C1–N3, C2–H4; formed N3–H4; reaction energy 17 kcal/mol

COC(=O)[C:1](C)(C)[CH:2](C)[NH2:3] → COC(=O)[CH:1](C)C.C[CH:2]=[NH:3] (fragmentation): broken C1–C2, N3–H4; formed C1–H4; reaction energy 18 kcal/mol

---

CC[C@@:1](C)([NH2:2])[C@H:3](C)[PH:4]N → CC[C:1](C)=[NH:2].C[CH2:3][PH:4]N (fragmentation): broken C1–C3, N2–H5, P4–H6; formed C3–H6, P4–H5; reaction energy 13 kcal/mol

CC[C@@:1]([C@H](C)PN)([CH3:2])[NH2:3] → CC[C:1](C(C)PN)=[NH:3].[CH4:2] (loss of methane): broken C1–C2, N3–H4; formed C2–H4; reaction energy 11 kcal/mol

C[CH2:1][C@@:2](C)(N)[C@H:3](C)PN → C/[C:2](N)=[C:3](/C)PN.C[CH3:1] (loss of ethane): broken C1–C2, C3–H4; formed C1–H4; reaction energy 13 kcal/mol

---

CC(C[O+]=[CH2:1])=[CH2:2] → C[C+]1CO[CH2:1][CH2:2]1 (ring closure (ring of 5)): formed C1–C2; reaction energy -6 kcal/mol

C=C(C[O+]=[CH2:1])[CH3:2] → [CH2+]C(CO[CH3:1])=[CH2:2] ([1,5] hydrogen shift): broken C2–H3; formed C1–H3; reaction energy 19 kcal/mol

C=C(C)[CH2:1][O+]=[CH2:2] → C=C(C)/[CH:1]=[O+]/[CH3:2] ([1,3] hydrogen shift): broken C1–H3; formed C2–H3; reaction energy -20 kcal/mol

C=C(C[O+]=[CH2:1])[CH3:2] → C=C1C[O+]=[CH:1][CH2:2]1.[H:3][H:4] (loss of hydrogen): broken C1–H3, C2–H4; formed C1–C2, H3–H4; reaction energy 8 kcal/mol